Calculated reactions and barriers (gas phase, no zero-point energy; reactants and products apart; closed-shell steps only; machine-learned potential)

C[C@]12CC[O:1][C@H:2]1[CH2:3]CS2>>CC1(CC[OH:1])SC[CH:3]=[CH:2]1
broken O1-C2, C3-H4; formed O1-H4
barrier 69.1 ± 0.6 kcal/mol, energy change 11.6 ± 0.7 kcal/mol

C1C[C@@:2]2([CH3:1])[C@H](CC[S:3]2)O1>>C1C[C:2](=[CH2:1])C(CC[SH:3])O1
broken C1-H4, C2-S3; formed S3-H4
barrier 70.0 ± 0.7 kcal/mol, energy change 23.5 ± 0.6 kcal/mol

C[C@@]12SCC[C@@H]1[O:3][CH2:2][CH2:1]2>>C[C@@]1([CH:1]=[CH2:2])SCC[C@@H]1[OH:3]
broken C1-H4, C2-O3; formed O3-H4
barrier 86.8 ± 0.7 kcal/mol, energy change 12.1 ± 0.7 kcal/mol

C[C@]12C[CH2:1][O:2][C@H:3]1CCS2>>CC1(C[CH:1]=[O:2])SCC[CH2:3]1
broken C1-H4, O2-C3; formed C3-H4
barrier 89.5 ± 2.1 kcal/mol, energy change 2.9 ± 0.6 kcal/mol


CN[C@@H:1](OC)[S:2][C@H:3](C)N>>CN[CH2:1]OC.C[C:3](N)=[S:2]
broken C1-S2, C3-H4; formed C1-H4
barrier 48.9 ± 0.6 kcal/mol, energy change 4.4 ± 0.6 kcal/mol

C[C@H](N)S[C@@H:2]([NH:1]C)[O:3]C>>CC(N)S/[CH:2]=[N:1]\C.C[OH:3]
broken N1-H4, C2-O3; formed O3-H4
barrier 56.6 ± 0.6 kcal/mol, energy change 11.4 ± 0.6 kcal/mol

C[C@H](N)S[C@@H:2]([NH:1]C)[O:3][CH3:4]>>CC(N)S[CH:2]=[O:3].C[NH:1][CH3:4]
broken N1-C2, O3-C4; formed N1-C4
barrier 68.3 ± 0.6 kcal/mol, energy change 0.1 ± 0.6 kcal/mol

CN[C@@H](OC)S[C@H:1]([CH3:2])[NH2:3]>>CNC(OC)S[CH:1]=[CH2:2].[NH3:3]
broken C1-N3, C2-H4; formed N3-H4
barrier 78.2 ± 0.6 kcal/mol, energy change 17.5 ± 0.6 kcal/mol


N1=[CH:2][C:3]([OH:4])([Br:5])C1=[NH:1]>>N1=C([NH2:1])[C:3](=[O:4])[CH:2]1[Br:5]
broken C3-Br5, O4-H6; formed N1-H6, C2-Br5
barrier 36.5 ± 0.5 kcal/mol, energy change -18.1 ± 0.5 kcal/mol

N=[C:1]1N=C[C:2]1(O)Br>>N=[C:1]=N/C=[C:2](\O)Br
broken C1-C2
barrier 38.1 ± 0.5 kcal/mol, energy change -12.1 ± 0.5 kcal/mol

N=C1N=C[C:1]1([OH:2])[Br:3]>>N=C1N=C[C:1]1=[O:2].[BrH:3]
broken C1-Br3, O2-H4; formed Br3-H4
barrier 39.7 ± 0.5 kcal/mol, energy change 10.0 ± 0.5 kcal/mol

OC1(Br)C=[N:3][C:2]1=[NH:1]>>OC(Br)(C=[NH:3])[C:2]#[N:1]
broken N1-H4, C2-N3; formed N3-H4
barrier 72.8 ± 0.5 kcal/mol, energy change -19.8 ± 0.5 kcal/mol

N=C1C(Br)([OH:3])[CH:2]=[N:1]1>>N=C1[C@]2(Br)[C@H:2]([NH:1]1)[O:3]2
broken O3-H4; formed N1-H4, C2-O3
barrier 77.1 ± 0.6 kcal/mol, energy change 18.9 ± 0.5 kcal/mol


CCC/[CH:2]=N/C(SC)=[CH2:1]>>CCC[CH:2]1N=C(SC)[CH2:1]1
formed C1-C2
barrier 35.6 ± 0.6 kcal/mol, energy change -1.1 ± 0.6 kcal/mol

C=[C:1](/N=[CH:2]/CCC)[S:3][CH3:4]>>C=[C:1]=N[CH2:2]CCC.[S:3]=[CH2:4]
broken C1-S3, C4-H5; formed C2-H5
barrier 53.1 ± 0.6 kcal/mol, energy change 36.1 ± 0.6 kcal/mol

CSC(/N=[CH:2]/C[CH2:3]C)=[CH2:1]>>CS/C(=N/[C@H:2]1C[C@@H:3]1C)[CH3:1]
broken C3-H4; formed C1-H4, C2-C3
barrier 59.2 ± 0.7 kcal/mol, energy change 1.1 ± 0.6 kcal/mol


C[C:1]1(C)[C@@:2](O)([Cl:3])[C@@:4]1(N)N=O>>C[C:1](C)(/[C:2](O)=[C:4](/N)N=O)[Cl:3]
broken C1-C4, C2-Cl3; formed C1-Cl3
barrier 21.6 ± 2.2 kcal/mol, energy change -20.0 ± 0.7 kcal/mol

C[C:1]1([CH3:2])[C@@](O)(Cl)[C@@:3]1(N)N=[O:4]>>C[C:1](C(O)(Cl)/[C:3](N)=N/[OH:4])=[CH2:2]
broken C1-C3, C2-H5; formed O4-H5
barrier 45.5 ± 0.7 kcal/mol, energy change -32.5 ± 0.7 kcal/mol

CC1(C)[C@](N)(N=O)[C@:1]1([OH:2])[Cl:3]>>CC1(C)C(N)(N=O)[C:1]1=[O:2].[ClH:3]
broken C1-Cl3, O2-H4; formed Cl3-H4
barrier 47.5 ± 0.7 kcal/mol, energy change 20.5 ± 0.7 kcal/mol


C(/[NH2:1])=[CH:2]\B1CC1.C1NS[CH:4]=[CH:3]1>>C(=[NH:1])[C@H:2](B1CC1)[C@@H:3]1CNS[CH2:4]1
broken N1-H5; formed C2-C3, H5-C4
barrier 34.4 ± 0.8 kcal/mol, energy change -10.9 ± 0.8 kcal/mol

C(/[NH2:1])=[CH:2]\B1CC1.C1NS[CH:4]=[CH:3]1>>C(=[NH:1])[C@@H:2](B1CC1)[C@@H:3]1CNS[CH2:4]1
broken N1-H5; formed C2-C3, H5-C4
barrier 42.2 ± 0.8 kcal/mol, energy change -10.9 ± 0.8 kcal/mol

C1=[CH:3]SN[CH2:4]1.N/[CH:1]=[CH:2]/B1CC1>>N[CH2:1][C@H:2](B1CC1)[C@@H:3]1C=[CH:4]NS1
broken C4-H5; formed C1-H5, C2-C3
barrier 42.6 ± 0.8 kcal/mol, energy change -7.7 ± 0.8 kcal/mol

C1NS[CH:4]=[CH:3]1.N/[CH:1]=[CH:2]/B1CC1>>N[C@@H:1]([CH2:2]B1CC1)[C@@H:3]1CNS[C:4]1
broken C4-H5; formed C1-C3, C2-H5
barrier 61.0 ± 0.8 kcal/mol, energy change 23.4 ± 0.8 kcal/mol